Addition, calculated barrier and reaction energy (gas phase, no zero-point energy; relative to separate molecules; closed-shell steps only)

barrier, reaction energy in kcal/mol
- CC(C)=NC=S.N=C(S)NCN → CC(C)(NC=S)NC(=S)NCN: 9 ± 1, -35 ± 1
- C1=NOC2=C1OC2.CC(N)/C=C/S → C[C@@H](N)[C@H](C=S)[C@]12C=NO[C@H]1CO2: 14 ± 1, -49 ± 1
- CC[SiH2]C=S.O=C(Cl)SC=S → CC/[SiH]=C\SC(S)SC(=O)Cl: 16 ± 1, -7 ± 1
- FC1=C(Cl)S1.O=C/C=C/CS → O=C/C=C/CS[S+]1[C-](Cl)C1F: 18 ± 1, -19 ± 1
- CC1C(N)=C1P.NC=C=C=C=O → C[C@@H]1C(=P)[C@@]1(N)C(=C=CN)C=O: 22 ± 2, -47 ± 1
- C#CC(O)(O)O.CC(S)=C(O)O → C=C(C(O)(O)O)C(O)(O)C(C)=S: 23 ± 1, -45 ± 1
- CC#CSCC.CC1=CC1C → C=C=C(SCC)[C@H]1[C@H](C)[C@@H]1C: 25 ± 1, -47 ± 1
- C#C/C(O)=N\O.OCN=S → C#CC(=O)N(O)N(S)CO: 27 ± 2, -20 ± 2
- CPC1=C(C)NO1.N#C/N=C\CCl → CPC1(N(C#N)CCCl)ON=C1C: 28 ± 1, -33 ± 1
- COC(=S)CO.NOCCl → COC(S)(CO)NOCCl: 31 ± 1, -4 ± 1
- Fn1occso1.O=c1cco[nH]1 → FN1OCC(Oc2ccon2)SO1: 32 ± 1, -16 ± 1
- C#CO[SiH2]C.COC(S)C#N → C=C(O[SiH2]C)SC(C#N)OC: 32 ± 1, -45 ± 1
- N/N=C/COCl.N=C1C=NCO1 → N=C1OCNC1N/N=C/COCl: 56 ± 1, -13 ± 1
- C=C1CC=NC1.FC1=NN2CC12 → CC1(N2C(F)=C3CN32)CC=NC1: 61 ± 1, 15 ± 1
- ClC1CC=CO1.[C-]#[N+]C(=S)SC → [C-]#[N+]C(=S)SC[C@@H]1CO[C@H](Cl)C1: 90 ± 1, -23 ± 1